Addition, calculated (gas phase, electronic energies; relative to separate molecules; closed-shell steps only)

(barrier, reaction energy; kcal/mol)
CCO.O=CC1CO1 → OCC[C@H](O)[C@H]1CO1: 86 ± 2, -19 ± 1
C1=CCC=C1.O=C(O)C1CO1 → O=C(O)[C@H]1O[C@H]1[C@@H]1C=CCC1: 54 ± 1, -23 ± 1
C1=CCC=C1.ClCC1CO1 → ClC[C@H]1O[C@H]1[C@@H]1C=CCC1: 54 ± 1, -23 ± 1
C1=CCC=C1.OB(O)C1CO1 → OB(OC1CC=CC1)C1CO1: 56 ± 1, -10 ± 1
C=CC(=C)OC.ClCC1CO1 → CO/C(C)=C/C[C@H](Cl)[C@@H]1CO1: 51 ± 1, -23 ± 1
C#Cc1nc(O)co1.C/C=C\N(C)P → CC(C=C=C1[N-]C(O)=CO1)/C=[N+](/C)P: 24 ± 1, +18 ± 1
C=P.c1cc(C2CO2)ccn1 → C=P[C@]1([C@H]2CO2)C=CN=CC1: 48 ± 1, +7 ± 1
C#CC1CO1.c1ccoc1 → C(=CC1C=COC1)=C1CO1: 44 ± 1, +2 ± 1
C=P.NC(=O)C1CO1 → C=PO[C@H](N)[C@@H]1CO1: 45 ± 1, -9 ± 1
O=C(O)CC1CO1.c1cc[nH]c1 → O=C(O)C[C@]1([C@@H]2C=CCN2)CO1: 65 ± 1, 0 ± 1
N#CC1CO1.[N-]=[N+]=N → [N-]=[N+]=NC(=N)C1CO1: 23 ± 1, -14 ± 1
CC(=O)O.FC1CO1 → CC(O)(O)C1(F)CO1: 77 ± 1, -2 ± 1
C#CC1CO1.c1cc[nH]c1 → C#C[C@H]1O[C@H]1[C@H]1C=CCN1: 63 ± 1, +1 ± 1
FCC(F)CBr.O=C(F)C1CC1 → O[C@](F)(C1CC1)[C@H](Br)[C@H](F)CF: 84 ± 1, -1 ± 1
O=[O+][O-].c1ccc(CC2CO2)cc1 → OOOc1ccccc1CC1CO1: 31 ± 2, -48 ± 1
COC(=O)C1CO1.NO → CO[C@](O)(NO)[C@@H]1CO1: 38 ± 1, -1 ± 1
FC1CO1.O=CO → OC(O)C1(F)CO1: 81 ± 1, -4 ± 1
C=COC.CN(C)C1CO1 → CO[C@H](C)[C@]1(N(C)C)CO1: 88 ± 1, -24 ± 1
C=P.c1cc(C2CO2)ccn1 → CPC1C=NC=C/C1=C1\CO1: 37 ± 1, +6 ± 1
COc1ccc(C2CO2)cc1.Cl → CO[C@H]1C=CC([C@@H]2CO2)=C[C@@H]1Cl: 57 ± 1, +20 ± 1
C=CCC1CO1.c1ccoc1 → C1=CO[C@H](C/C=C\[C@@H]2CO2)C1: 44 ± 1, -7 ± 1
NO.c1csc(C2CO2)c1 → ON[C@]1([C@H]2CO2)C=CCS1: 55 ± 1, -1 ± 1
[SiH4].c1csc(C2CO2)c1 → [SiH3][C@]1([C@@H]2CO2)C=CCS1: 44 ± 1, -9 ± 1
C=CCOCF.CS/N=C(/C)Cl → CS/N=C(\Cl)CCCCOCF: 82 ± 1, -24 ± 1
Clc1ccc(C2CO2)cc1.[SiH4] → [SiH3][C@H]1C=C([C@H]2CO2)CC=C1Cl: 49 ± 1, +3 ± 1